Loss of nitrogen: 5 computed examples (electronic energies, gas phase; products apart; ±2 kJ/mol)

(barrier, reaction energy; kJ/mol)
- N#CC(=O)[C@]12C[C@H](O1)SN=N2 → N#CC(=O)C(=O)CC=S.N#N: 43, -261
- CC1=C(CN=N)CCN1 → C=C1CCNC1C.N#N: 60, -195
- C/C=C(\O)C(=S)N=N → C/C=C(\O)[C]S.N#N: 84, -20
- C/C=C(\O)C(=S)N=N → CCC(O)=C=S.N#N: 137, -148
- FCNC1CN=NC1 → FCNC1CC1.N#N: 188, -122